Calculated start, saddle point and product (gas phase, electronic energies; from a machine-learned potential, ±2 kJ/mol)

CC#CC1COC(=O)O1 → CC1=C=CCOC(=O)O1 ([3,3] sigmatropic shift)

Start (Å)
C -2.737 -0.907 1.169
C -1.591 -0.500 0.364
C -0.639 -0.178 -0.301
C 0.531 0.224 -1.075
C 1.269 1.423 -0.477
O 2.254 0.806 0.349
C 2.453 -0.463 -0.074
O 3.305 -1.184 0.323
O 1.545 -0.792 -1.026
H -2.858 -1.988 1.135
H -3.650 -0.449 0.795
H -2.601 -0.609 2.206
H 0.275 0.376 -2.120
H 0.635 2.050 0.140
H 1.767 2.013 -1.244

Saddle point (Å), 244 kJ/mol above the start
C -1.374 -1.398 1.665
C -0.899 -0.690 0.486
C -0.954 0.010 -0.553
C -0.207 0.739 -1.426
C 0.777 1.710 -0.811
O 1.426 0.982 0.233
C 1.485 -0.347 -0.179
O 1.107 -1.186 0.671
O 1.637 -0.526 -1.395
H -1.184 -2.463 1.561
H -2.447 -1.233 1.763
H -0.858 -1.034 2.549
H -0.314 0.650 -2.497
H 0.282 2.555 -0.337
H 1.482 2.053 -1.566

Product (Å), 99 kJ/mol from the start
C -1.170 -1.318 1.699
C -0.541 -0.863 0.439
C -1.032 -0.105 -0.532
C -0.639 0.872 -1.329
C 0.579 1.647 -0.873
O 1.275 0.872 0.113
C 1.594 -0.398 -0.277
O 0.757 -1.346 0.244
O 2.544 -0.691 -0.927
H -1.195 -2.406 1.737
H -2.186 -0.939 1.767
H -0.589 -0.965 2.551
H -1.030 1.045 -2.323
H 0.365 2.597 -0.390
H 1.228 1.821 -1.734

Bond lengths, start to saddle to product (Å; atoms in order): C4-O9 1.44, 2.24, 3.57; C2-O8 4.94, 2.07, 1.40


CCN=C=O.[Br-] → CCBr.N#C[O-] (substitution at carbon)

Start (Å)
C -0.431 0.348 -0.298
N 0.605 0.660 -1.279
C 1.702 0.329 -1.604
O 2.784 0.095 -2.024
C 0.114 -0.417 0.888
H -0.880 1.284 0.019
H -1.220 -0.213 -0.790
H -0.719 -0.631 1.555
H 0.566 -1.355 0.564
H 0.868 0.171 1.413
Br -3.518 -0.330 1.271

Saddle point (Å), 134 kJ/mol above the start
C -0.867 0.253 -0.071
N 0.640 0.972 -1.400
C 1.682 0.389 -1.483
O 2.737 -0.189 -1.565
C 0.081 -0.446 0.860
H -1.099 1.289 0.062
H -1.257 -0.233 -0.940
H -0.446 -0.808 1.738
H 0.552 -1.288 0.357
H 0.862 0.245 1.170
Br -3.014 -0.243 0.991

Product (Å), 73 kJ/mol from the start
C -1.090 -0.119 0.002
N 0.693 2.061 -1.281
C 1.677 1.425 -1.076
O 2.672 0.746 -0.847
C 0.027 -0.875 0.671
H -1.105 0.935 0.245
H -1.089 -0.224 -1.076
H -0.017 -0.755 1.753
H -0.030 -1.938 0.438
H 0.979 -0.484 0.309
Br -2.847 -0.831 0.581

Bond lengths, start to saddle to product (Å; atoms in order): C1-N2 1.46, 2.13, 3.09; C1-Br11 3.53, 2.45, 1.98


CS(=O)(=O)CN=C=O.[Cl-] → CCl.O=C=NCS(=O)[O-] (substitution at carbon)

Start (Å)
C 1.047 -0.511 0.387
N 1.007 0.346 1.531
C 1.015 1.528 1.748
O 1.016 2.634 2.139
S 0.254 0.228 -1.042
C -1.453 -0.058 -0.752
O 0.677 -0.530 -2.186
O 0.510 1.648 -1.010
H 2.072 -0.696 0.065
H 0.521 -1.456 0.594
H -1.762 0.559 0.088
H -1.966 0.241 -1.663
H -1.585 -1.120 -0.513
Cl -1.135 -3.017 0.895

Saddle point (Å), 155 kJ/mol above the start
C 1.542 -0.289 0.235
N 1.436 0.541 1.398
C 1.253 1.730 1.527
O 1.112 2.846 1.857
S 0.297 0.138 -1.049
C -1.747 -0.762 -0.266
O 0.822 -0.596 -2.211
O 0.399 1.605 -1.093
H 2.501 -0.160 -0.270
H 1.408 -1.332 0.513
H -1.499 -0.422 0.722
H -2.272 -0.105 -0.932
H -1.394 -1.710 -0.621
Cl -3.641 -1.689 0.471

Product (Å), 85 kJ/mol from the start
C 1.750 0.317 0.784
N 1.858 1.241 1.880
C 1.499 2.354 2.130
O 1.241 3.431 2.549
S 0.269 0.630 -0.284
C -2.206 -1.777 -1.193
O 0.411 -0.542 -1.189
O 0.634 1.916 -0.918
H 2.613 0.399 0.124
H 1.658 -0.695 1.167
H -1.859 -1.726 -0.175
H -2.368 -0.786 -1.582
H -1.505 -2.319 -1.804
Cl -3.780 -2.649 -1.208

Changing bonds at start, saddle and product (Å; atoms numbered as listed): S5-C6 1.76, 2.37, 3.57; C6-Cl14 3.40, 2.23, 1.80